Computed activation energies (gas phase, electronic energies; machine-learned potential, ±0.6 kcal/mol)

C(/N=C1/CSN[CH2:2]1)=[O:1] → C(=N/C1=[CH:2]NSC1)/[OH:1] ([1,5] hydrogen shift): broken C2-H3; formed O1-H3; barrier 31.1 kcal/mol

C(/N=[C:2]1/CS[NH:3]C1)=[O:1] → C(=N/[C:2]12CS[N:3]1C2)/[OH:1] (rearrangement): broken N3-H4; formed O1-H4, C2-N3; barrier 32.5 kcal/mol

O=C/[N:1]=[C:2]1/CSN[CH2:3]1 → O=C[N:1]1[C@@H:2]2CSN[C@H:3]12 (rearrangement): broken C3-H4; formed N1-C3, C2-H4; barrier 39.5 kcal/mol

O=C/N=C1/C[S:2]N[CH2:1]1 → [O-]/C=N\C1=[CH:1]N[SH+:2]C1 (hydrogen shift): broken C1-H3; formed S2-H3; barrier 56.8 kcal/mol

N/[CH:4]=C(\CC[CH:2]=[CH2:1])[OH:3] → N[C@H:4]1C(=[O:3])CC[C@@H:2]1[CH3:1] (rearrangement): broken O3-H5; formed C1-H5, C2-C4; barrier 37.3 kcal/mol

N/[CH:4]=C(\CC[CH:2]=[CH2:1])[OH:3] → N[CH:4]1C(=[O:3])CC[CH2:2][CH2:1]1 (rearrangement): broken O3-H5; formed C1-C4, C2-H5; barrier 40.8 kcal/mol